Computed reactions, easiest found (gas phase, electronic energies; products apart; ±3 kJ/mol)

reaction, barrier, reaction energy (kJ/mol)
CC(F)C(=O)SC(=S)Cl>>CC(F)C(=O)Cl.S=C=S  120  -60
CC(F)C(=O)SC(=S)Cl>>CC(F)=C=O.S=C(S)Cl  184  163
CC(F)C(=O)SC(=S)Cl>>C=CC(=O)SC(=S)Cl.F  272  55
CC(F)C(=O)SC(=S)Cl>>C/C(F)=C(\O)SC(=S)Cl  310  32
C=C(C#CCl)OC>>C=C=C=CCl.C=O  227  68